Loss of hydrogen: 12 computed examples (gas phase, no zero-point energy; products apart; closed-shell steps only; machine-learned potential)

(barrier, reaction energy; eV)
C[BH2-]/[NH+]=C/CSC>>CB/N=C\CSC.[H][H]  2.10 ± 0.02  +0.28 ± 0.02
C[BH2-]/[NH+]=C/CSC>>CBN[C]CSC.[H][H]  2.29 ± 0.02  +2.10 ± 0.02
CN/C(C)=C(/C)CO>>C/N=C(C)/C(C)=C\O.[H][H]  2.48 ± 0.02  +0.68 ± 0.02
CO[SiH](C)C(O)=C(C)C>>CO[Si]1(C)OC1=C(C)C.[H][H]  2.50 ± 0.03  +0.92 ± 0.03
C/C=N\C(C)/N=C(/C)N>>C/C=N\C(C)=N\C(C)=N.[H][H]  2.63 ± 0.03  +1.28 ± 0.03
CC=C1COC1>>C=CC1=COC1.[H][H]  2.93 ± 0.01  +1.47 ± 0.01
SC1CN=CNC1>>SC1C=NC=NC1.[H][H]  3.22 ± 0.02  +1.58 ± 0.02
CCSC/C(N)=C/O>>CCSCC(=N)C=O.[H][H]  3.30 ± 0.02  +1.13 ± 0.02
OCCC1CSCS1>>O=CCC1CSCS1.[H][H]  4.03 ± 0.02  +1.15 ± 0.02
CCC1=NCC(N)(F)C=N1>>[C-]#[N+]/C(CC)=N\CC(=N)F.[H][H]  4.19 ± 0.03  +2.13 ± 0.03
OC1CSCS1>>O=C1CSCS1.[H][H]  4.22 ± 0.02  +0.80 ± 0.02
CB1OCNC(C)=C1C>>C=C1B(C)OCN=C1C.[H][H]  4.44 ± 0.03  +1.38 ± 0.03